Loss of carbon dioxide: 6 computed examples (gas phase, no zero-point energy; products apart; closed-shell steps only; machine-learned potential)

(barrier, reaction energy; kcal/mol)
- C=CC(C)(N)OC(=O)O → C=CC(C)(N)O.O=C=O: 41.2 ± 0.6, -1.2 ± 0.6
- O=C=C1COC1(F)OC=O → O=C=O.O=CC1=C(F)OC1: 50.9 ± 0.7, -13.2 ± 0.7
- O=C=C1OC(=O)OC1=O → O=C=C1OC1=O.O=C=O: 62.4 ± 0.4, +36.8 ± 0.4
- NC1OCC/C1=C(\O)C(=O)O → NC1OCC/C1=C\O.O=C=O: 74.1 ± 0.8, -2.1 ± 0.8
- O=C1C=CCC(C(=O)O)C1 → O=C1C=CCCC1.O=C=O: 78.2 ± 0.4, -4.9 ± 0.4
- O=C(O)CC1CC=CC(=O)C1 → CC1CC=CC(=O)C1.O=C=O: 78.6 ± 0.4, -5.0 ± 0.4